Calculated reactions (electronic energies, gas phase; closed-shell steps only; from a machine-learned potential)

reactant: N=CC1CCCCO1
product: C=CCCO/C=C\N
barrier: 72.0 ± 0.6 kcal/mol

reactant: N=CC1CCCCO1
product: N=C/C=C/CCCO
barrier: 84.5 ± 0.6 kcal/mol

reactant: N=CC1CCCCO1
product: C=CCCC(O)C=N
barrier: 85.9 ± 0.6 kcal/mol

reactant: N=CC1CCCCO1
product: N[C@H]1[C@@H]2CC[C@H]1OC2
barrier: 92.9 ± 0.6 kcal/mol

reactant: N=CC1CCCCO1
product: N[C@H]1[C@H]2CCO[C@@H]1C2
barrier: 100.9 ± 0.6 kcal/mol

---

reactant: ClC1=C2ONC2C1
product: N=CCC(Cl)=C=O
barrier: 11.0 ± 2.1 kcal/mol

reactant: ClC1=C2ONC2C1
product: C=C(Cl)C1=CNO1
barrier: 19.0 ± 0.5 kcal/mol

---

reactant: OC=C1CCCC1
product: O=CC1=CCCC1.[H][H]
barrier: 62.4 ± 0.3 kcal/mol

reactant: OC=C1CCCC1
product: O=CC1CCCC1
barrier: 66.4 ± 0.3 kcal/mol

reactant: OC=C1CCCC1
product: C=CCC(=C)CO
barrier: 82.0 ± 2.0 kcal/mol

reactant: OC=C1CCCC1
product: C=C(C=O)CCC
barrier: 86.6 ± 0.4 kcal/mol

reactant: OC=C1CCCC1
product: OC[C@]12CC[C@H]1C2
barrier: 90.3 ± 2.0 kcal/mol